Loss of methanol, calculated (gas phase, electronic energies; closed-shell steps only; ±3 kJ/mol)

(barrier; kJ/mol)
COC1(O)CNCCO1>>CO.OC1=CNCCO1  299
COC1(CN)CN1C>>CN1C/C1=C\N.CO  329
CCC(C#N)/C(=C\Cl)OC>>CCC(=C=CCl)C#N.CO  321
CCC1(OC)NN1C>>CCC1=NN1C.CO  266
COCC#CCC(C)F>>C=C=C=CC(C)F.CO  300
COCCC(C)(C)C=S>>C=CC(C)(C)C=S.CO  294